Easiest reactions found, calculated (electronic energies, gas phase; relative to the pair in contact; products in contact; closed-shell steps only; ±0.6 kcal/mol)

Reactions of C=CC(=O)Cc1ccc(OC)cc1.C=[N+]([O-])[O-]

| product | barrier (kcal/mol) | reaction energy (kcal/mol) | kind |
|---|---|---|---|
| C=CC(=O)Cc1c[c-]c(OC)cc1.C[N+](=O)[O-] | 42 | 36 | hydrogen transfer between molecules |


Reactions of CP(C)CS(=O)(=O)O.[Cl-]

| product | barrier (kcal/mol) | reaction energy (kcal/mol) | kind |
|---|---|---|---|
| C=S(=O)([O-])OP(C)C.Cl | 59 | 47 |  |
| CP(C)C=S(=O)([O-])O.Cl | 61 | 46 |  |